Computed reactions, easiest found (gas phase, no zero-point energy; reactants and products apart; from a machine-learned potential, ±3 kJ/mol)

Start: CC(O)C(C)(C)OF

| product | barrier (kJ/mol) | reaction energy (kJ/mol) |
|---|---|---|
| CC(C)=O.CC=O.F | 111 | -247 |
| CC(O)OC(C)(C)F | 144 | -338 |
| CO[C@](C)(F)[C@@H](C)O | 156 | -297 |


Start: CCC1=NNC=C(NC)C1

| product | barrier (kJ/mol) | reaction energy (kJ/mol) |
|---|---|---|
| C=C(C=N)NC.CCC#N | 164 | -1 |
| CCC1=CC(NC)=C[NH2+][N-]1 | 171 | 122 |
| CCC1=NNC/C(=N/C)C1 | 280 | 7 |
| CC[C@H]1C/C(=N\C)[C@H]2NN12 | 425 | 77 |


Start: Br[C@]12C[C@H]1N2.FC1CC1=S

| product | barrier (kJ/mol) | reaction energy (kJ/mol) |
|---|---|---|
| F[C@H]1C[C@]1(S)[C@@]1(Br)CC=N1 | 58 | -306 |
| F[C@H]1C[C@]1(S)[C@H]1CC(Br)=N1 | 84 | -319 |